Loss of propene, calculated (electronic energies, gas phase; products apart; closed-shell steps only; machine-learned potential, ±3 kJ/mol)

(reaction energy; kJ/mol)
CC(C)[C@@H]1SC[C@@H](C)NC1=O>>C=CC.CC1CSC=C(O)N1  +193
CC(C)O/N=C1\CC1S>>C=CC.O=N[C@@H]1C[C@H]1S  +83
CC(F)CC(=S)S>>C=CC.FC(=S)S  +116
CC(C)O/N=C1\CC1S>>C=CC.O=N[C@@H]1C[C@@H]1S  +93
CS/C(=C\O)OC(C)C>>C=CC.CSC(=O)CO  +10
CNC(=C=N[SiH3])C(C)C>>C=CC.CNC#CN[SiH3]  +159
C=C(C)C(C)(O)Br>>C=CC.CC(=O)Br  +40